Easiest reactions found, calculated (gas phase, electronic energies; products apart; closed-shell steps only; from a machine-learned potential, ±2 kJ/mol)

reactant: CC(NCl)C(=O)O
product: CC(=N)C(=O)O.Cl
reaction energy: -56 kJ/mol
barrier: 241 kJ/mol

reactant: CC(NCl)C(=O)O
product: CC1N(Cl)C1(O)O
reaction energy: 144 kJ/mol
barrier: 256 kJ/mol

reactant: CC(NCl)C(=O)O
product: C/C=N\Cl.O.[C-]#[O+]
reaction energy: 117 kJ/mol
barrier: 278 kJ/mol

reactant: CC(NCl)C(=O)O
product: CNC(Cl)C(=O)O
reaction energy: -80 kJ/mol
barrier: 299 kJ/mol

reactant: CC(NCl)C(=O)O
product: CCNCl.O=C=O
reaction energy: -17 kJ/mol
barrier: 323 kJ/mol

reactant: CC(NCl)C(=O)O
product: CC(NCl)=C(O)O
reaction energy: 84 kJ/mol
barrier: 332 kJ/mol

reactant: CC(NCl)C(=O)O
product: CC(=C=O)NCl.O
reaction energy: 177 kJ/mol
barrier: 353 kJ/mol